Calculated reactions (electronic energies, gas phase; closed-shell steps only; machine-learned potential)

reactant: CCCC[C:1](O)(C#[N:2])[CH2:3][CH3:4]
product: CCCC[C:1](O)=C=[NH:2].[CH2:3]=[CH2:4]
bonds: broken C1-C3, C4-H5; formed N2-H5
barrier: 3.22 ± 0.03 eV


reactant: CC=C=[CH:1]N(C)[N:2](C)C
product: CC=C=[C-:1]N(C)[NH+:2](C)C
bonds: broken C1-H3; formed N2-H3
barrier: 2.48 ± 0.03 eV

reactant: C[CH:1]=C=C[N:2](C)[N:3](C)C
product: C[C:1]#C/C=[N:2]/C.C[NH:3]C
bonds: broken C1-H4, N2-N3; formed N3-H4
barrier: 2.52 ± 0.03 eV


reactant: C[N:1]1[CH2:2]N[O:3][CH2:4]1
product: C[N:1]=[CH2:4].[NH+](=[CH2:2])[O-:3]
bonds: broken N1-C2, O3-C4
barrier: 1.56 ± 0.02 eV

reactant: CN1CN[O:1][CH2:2]1
product: C[N+](CN[O-:1])=[CH2:2]
bonds: broken O1-C2
barrier: 2.06 ± 0.09 eV

reactant: C[N:1]1CO[NH:3][CH2:2]1
product: C[NH:1]CO[N:3]=[CH2:2]
bonds: broken N1-C2, N3-H4; formed N1-H4
barrier: 2.65 ± 0.02 eV

reactant: C1O[NH:4][CH2:3][N:2]1[CH3:1]
product: C(O[NH:4][CH3:1])[N:2]=[CH2:3]
bonds: broken C1-N2, C3-N4; formed C1-N4
barrier: 3.72 ± 0.02 eV


reactant: C1=C([NH2:2])C[C@@]2(C=[NH:1])CCC[C@@H]12
product: C1=C([NH-:2])C[C@@]2(C=[NH2+:1])CCC[C@@H]12
bonds: broken N2-H3; formed N1-H3
barrier: 2.32 ± 0.03 eV

reactant: NC1=[CH:3][C@@H]2CCC[C@]2([CH:2]=[NH:1])[CH2:4]1
product: NC1=[CH:4][C@@]23CCC[C@H]2[C@@H:3]1[NH:1][CH2:2]3
bonds: broken C4-H5; formed N1-C3, C2-H5
barrier: 3.16 ± 0.03 eV

reactant: N=C[C@]12CCC[C@H]1[CH:1]=C([NH2:2])C2
product: N=C[C@]12CCC[C@H]1[CH2:1]C(=[NH:2])C2
bonds: broken N2-H3; formed C1-H3
barrier: 3.25 ± 0.03 eV

reactant: NC1=C[C@@H]2CCC[C@:3]2([CH:2]=[NH:1])C1
product: NC1=C[C@@H]2CCC[C@@H:3]2C1.[N:1]#[CH:2]
bonds: broken N1-H4, C2-C3; formed C3-H4
barrier: 4.46 ± 0.04 eV

reactant: N=C[C@]12CCC[C@H]1C=[C:1]([NH2:2])[CH2:3]2
product: N=C[C@]1([CH3:3])CCC[C@H]1C=[C:1]=[NH:2]
bonds: broken C1-C3, N2-H4; formed C3-H4
barrier: 4.77 ± 0.03 eV